Computed reactions and barriers (gas phase, electronic energies; products apart; closed-shell steps only; from a machine-learned potential)

OC[C@@H]1O[C@H](Cl)O[C@:2]1([CH3:1])[F:3] → OC[C@@H]1O[C@H](Cl)O[C:2]1=[CH2:1].[FH:3] (loss of hydrogen fluoride): broken C1–H4, C2–F3; formed F3–H4; barrier 58.5 ± 0.7 kcal/mol; ΔE 21.2 ± 0.7 kcal/mol

C[C@]1(F)O[C@@H:1]([Cl:2])[O:3][C@H:4]1CO → C[C@](F)(O[CH:1]=[O:3])[C@H:4](CO)[Cl:2] (rearrangement): broken C1–Cl2, O3–C4; formed Cl2–C4; barrier 65.9 ± 0.7 kcal/mol; ΔE -4.9 ± 0.7 kcal/mol

OC[C@@H]1O[C@H](Cl)[O:3][C@@:2]1(F)[CH3:1] → OC[C@H](O[C@H](Cl)[OH:3])[C:2](F)=[CH2:1] (rearrangement): broken C1–H4, C2–O3; formed O3–H4; barrier 69.5 ± 0.7 kcal/mol; ΔE 22.3 ± 0.7 kcal/mol

C[C@]1(F)O[C@@H](Cl)O[C@H:1]1[CH2:2][OH:3] → C[C@]1(F)O[C@@H](Cl)O[C:1]1=[CH2:2].[OH2:3] (loss of water): broken C1–H4, C2–O3; formed O3–H4; barrier 72.9 ± 0.7 kcal/mol; ΔE 11.8 ± 0.7 kcal/mol

C[C@:1]1([F:2])O[C@@H](Cl)O[C@H:3]1CO → C[C@H:1]1O[C@@H](Cl)O[C@@:3]1(CO)[F:2] (rearrangement): broken C1–F2, C3–H4; formed C1–H4, F2–C3; barrier 79.7 ± 0.7 kcal/mol; ΔE 0.2 ± 0.7 kcal/mol

C[C@:1]1(F)[O:2][C@@H](Cl)O[C@H:3]1CO → C/[C:1](F)=[C:3](\CO)OC(Cl)[OH:2] (rearrangement): broken C1–O2, C3–H4; formed O2–H4; barrier 82.8 ± 0.7 kcal/mol; ΔE 20.8 ± 0.7 kcal/mol

C#CB(C)[CH:1]([CH3:2])[N:3]=C=[O:4] → C#CB(C)[CH:1]=[CH2:2].C(#[N:3])[OH:4] (fragmentation): broken C1–N3, C2–H5; formed O4–H5; barrier 45.7 ± 0.6 kcal/mol; ΔE 39.7 ± 0.6 kcal/mol

CB(C(C)[N:3]=[C:4]=O)[C:2]#[CH:1] → CB1C(C)[N:3]2[C:2]1=[CH:1][C:4]2=O (rearrangement): formed C1–C4, C2–N3; barrier 65.2 ± 2.1 kcal/mol; ΔE 38.7 ± 0.6 kcal/mol

CC([B:3]([C:2]#[CH:1])[CH3:4])[N:5]=[C:6]=O → CC1[B:3]2[C:2]([CH3:4])=[CH:1][C:6](=O)[N:5]12 (rearrangement): broken B3–C4; formed C1–C6, C2–C4, B3–N5; barrier 102.5 ± 0.6 kcal/mol; ΔE 6.0 ± 0.6 kcal/mol

CC(=[O:1])[S:2][N:3](C)[NH2:4] → CC([OH:1])=[S:2].C[N:3]=[NH:4] (fragmentation): broken S2–N3, N4–H5; formed O1–H5; barrier 27.1 ± 0.5 kcal/mol; ΔE 11.5 ± 0.5 kcal/mol

CC(=[O:1])[S:2][N:3](N)[CH3:4] → CC([OH:1])=[S:2].N[N:3]=[CH2:4] (fragmentation): broken S2–N3, C4–H5; formed O1–H5; barrier 42.6 ± 0.5 kcal/mol; ΔE 9.2 ± 0.5 kcal/mol

CN(S[C:1](C)=[O:2])[NH2:3] → CN1S[C:1](C)([OH:2])[NH:3]1 (rearrangement): broken N3–H4; formed C1–N3, O2–H4; barrier 56.9 ± 0.5 kcal/mol; ΔE 17.9 ± 0.5 kcal/mol

CN(N)SC([CH3:1])=[O:2] → CN(N)SC(=[CH2:1])[OH:2] ([1,3] hydrogen shift): broken C1–H3; formed O2–H3; barrier 70.8 ± 0.5 kcal/mol; ΔE 23.2 ± 0.5 kcal/mol